Partners for C/N=C/c1ccco1: lowest computed barriers found (gas phase, electronic energies; relative to separate molecules; from a machine-learned potential)

| partner | products | barrier (kcal/mol) | reaction energy (kcal/mol) |
|---|---|---|---|
| ozone | C/N=C/C1=C[C@H]2OOO[C@H]2O1 | 4.5 ± 2.0 | -45.0 ± 2.0 |
| phosphaethene | C/N=C/[C@]12C=C[C@H](O1)PC2 | 9.9 ± 0.7 | -17.6 ± 0.7 |
| hydrogen bromide | C/N=C/C1(Br)C=CCO1 | 20.9 ± 0.6 | 0.0 ± 0.6 |
| hydrogen fluoride | CN/C=C1/OC=CC1F | 27.1 ± 0.7 | 11.5 ± 0.6 |
| hydrogen cyanide | CN1C=NC2C=COC2=C1 | 31.6 ± 0.7 | -3.5 ± 0.7 |
| isoprene | C=CC(=C)CC(NC)c1ccco1 | 33.5 ± 0.9 | -12.5 ± 0.9 |
| silane | CN([SiH3])/C=C1\CC=CO1 | 35.0 ± 0.6 | -16.0 ± 0.6 |
| formic acid | C/N=C/C1(OC=O)CC=CO1 | 37.2 ± 0.8 | 3.9 ± 0.8 |